Computed reactions, easiest found (gas phase, no zero-point energy; ±0.03 eV)

reactant: CCC(=C=O)C[C@@H]1[C@H]2CP[C@H]21
product: C=CC(C=P)CC(=C=O)CC
barrier: 1.69 eV
reaction energy: -0.02 eV

reactant: CCC(=C=O)C[C@@H]1[C@H]2CP[C@H]21
product: CCC(=C=O)/C=C/C1CPC1
barrier: 3.34 eV
reaction energy: -0.51 eV